Calculated barriers (gas phase, no zero-point energy; relative to separate molecules; from a machine-learned potential, ±0.4 kcal/mol)

Reactant: C=CN(C)C.N
Product: CC(N)N(C)C
Barrier: 52.9 kcal/mol

Reactant: C=CN(C)C.N
Product: CN(C)CCN
Barrier: 61.7 kcal/mol

Reactant: C=CN(C)C.N
Product: C=CN.CNC
Barrier: 68.4 kcal/mol